Computed barriers and reaction energies (gas phase, electronic energies; reactants and products apart; closed-shell steps only)

CSC[C@:1]([C@H](F)SC)([NH2:2])[Cl:3]>>CSC[C:1](C(F)SC)=[NH:2].[ClH:3]
broken C1–Cl3, N2–H4; formed Cl3–H4
ΔE = +15.6 ± 0.7 kcal/mol, barrier 23.5 ± 0.7 kcal/mol

CSC[C@:1](N)([Cl:2])[C@H:3](F)[S:4]C>>CSC[C@:1](N)([C@@H:3](F)[Cl:2])[S:4]C
broken C1–Cl2, C3–S4; formed C1–S4, Cl2–C3
ΔE = +5.0 ± 0.7 kcal/mol, barrier 46.0 ± 0.7 kcal/mol

CSC[C@:1]([NH2:2])([Cl:3])[C@H:4](F)SC>>CSC/[C:1]([NH2:2])=[C:4](/F)SC.[ClH:3]
broken C1–Cl3, N2–H5, C4–H6; formed N2–H6, Cl3–H5
ΔE = +16.7 ± 0.7 kcal/mol, barrier 68.1 ± 0.7 kcal/mol

CS[C@@H:4](F)[C@@:3](N)(Cl)[CH2:2][S:1]C>>CS[C@@H:4](F)[CH2:2][C@@:3](N)(Cl)[S:1]C
broken S1–C2, C3–C4; formed S1–C3, C2–C4
ΔE = +4.5 ± 0.7 kcal/mol, barrier 96.7 ± 2.1 kcal/mol

---

CC[C@H]1C[NH:1][C@H:2]([F:3])C1>>CCC1C[N:1]=[CH:2]C1.[FH:3]
broken N1–H4, C2–F3; formed F3–H4
ΔE = +12.2 ± 0.6 kcal/mol, barrier 39.5 ± 0.6 kcal/mol

CC[C@H]1CN[C@H:1]([F:2])[CH2:3]1>>CCC1CN[CH:1]=[CH:3]1.[FH:2]
broken C1–F2, C3–H4; formed F2–H4
ΔE = +18.4 ± 0.6 kcal/mol, barrier 41.4 ± 0.6 kcal/mol

CC[C@H]1C[NH:1][C@H:2](F)[CH2:3]1>>CCC(C/[N:1]=[CH:2]\F)[CH3:3]
broken N1–H4, C2–C3; formed C3–H4
ΔE = +12.6 ± 0.6 kcal/mol, barrier 107.2 ± 0.6 kcal/mol

---

C1=CN1C(=[CH2:1])[CH3:2].C1CC1[C:4]#[CH:3]>>C1=CN1C([CH2:1][C:4](C1CC1)=[CH2:3])=[CH2:2]
broken C2–H5; formed C1–C4, H5–C3
ΔE = -36.0 ± 0.8 kcal/mol, barrier 34.3 ± 0.8 kcal/mol

---

COB(N(C)N)[CH2:1]C[N:2]=N>>CO/[B-](N(C)N)=[CH:1]/C[NH+:2]=N
broken C1–H3; formed N2–H3
ΔE = +39.9 ± 0.7 kcal/mol, barrier 59.4 ± 0.7 kcal/mol

COB(C[CH2:1]N=[NH:2])N(C)N>>COB(C/[CH:1]=N/[NH2:2])N(C)N
broken C1–H3; formed N2–H3
ΔE = -9.2 ± 0.7 kcal/mol, barrier 65.7 ± 0.7 kcal/mol

CO[B:1](N(C)N)[CH2:2][CH2:3]N=N>>CO[BH:1]N(C)N.N=N[CH:3]=[CH2:2]
broken B1–C2, C3–H4; formed B1–H4
ΔE = +26.8 ± 0.7 kcal/mol, barrier 69.2 ± 0.7 kcal/mol

COB(N(C)N)[CH2:1][CH2:2][N:3]=N>>COB(N(C)N)[CH:1]([CH3:2])[N:3]=N
broken C1–H4, C2–N3; formed C1–N3, C2–H4
ΔE = +2.8 ± 0.7 kcal/mol, barrier 89.0 ± 2.2 kcal/mol